Isomers, calculated energies in kcal/mol (gas phase, electronic energies; best shapes found; ±0.6 kcal/mol)

isomer,energy
C[C@H]1C=N[C@@](C)(C=O)O1,0.0
CC1=CNCC(C=O)O1,7.0
C/C=C/NCC(=O)C=O,11.4
C=C(C=O)OC(C)C=N,17.4

isomer,energy
CC1(OC=S)CN=CO1,0.0
C[C@]12C=N[C@H](O1)SCO2,3.6
CC(/C=N\C=O)OC=S,9.2
C=C(C/N=C\O)OC=S,21.4